[1,3] hydrogen shift, calculated (gas phase, no zero-point energy; closed-shell steps only)

barrier, reaction energy in kcal/mol
NC(=O)[SiH2]O | N=C(O)[SiH2]O | 44.5 ± 0.3 | 10.7 ± 0.3
S=C1NCC1Cl | SC1=NCC1Cl | 48.7 ± 0.4 | 11.4 ± 0.4
C=CC1=NOC(N)C1 | C=C=C1CC(N)ON1 | 87.1 ± 0.6 | 33.8 ± 0.6
COP(=O)(OC)C(C)CCC#N | COP(O)(OC)=C(C)CCC#N | 68.2 ± 0.8 | 46.1 ± 0.8
C=C(C)NCNC | CNCN=C(C)C | 63.5 ± 0.5 | -1.7 ± 0.5
CC(CCC=O)P(C)(C)=O | CC(CCC=O)=P(C)(C)O | 62.9 ± 0.7 | 42.5 ± 0.7
CC#C[Si](C)(O)S | CC#C[Si](C)([O-])[SH2+] | 52.6 ± 0.5 | 49.1 ± 0.5
C=C(NO)N1CC1 | C/C(=N/O)N1CC1 | 51.4 ± 0.5 | -16.5 ± 0.5
CCCCC(C)P(C)(C)=O | CCCCC(C)=P(C)(C)O | 61.2 ± 0.7 | 41.5 ± 0.7
C[C@H](N=O)[C@](C)(O)F | C/C(=N\O)C(C)(O)F | 66.9 ± 0.6 | -17.4 ± 0.6
CC(=O)CCC(C)OS(=O)(=O)O | C=C(O)CCC(C)OS(=O)(=O)O | 71.8 ± 0.9 | 11.1 ± 0.8
CC#CC/C([O-])=C\C(C)=O | C=C([O-])CC(=O)CC#CC | 68.3 ± 0.4 | 17.3 ± 0.4
CC(CCC(N)=O)ON=O | CC(C/C=C(/N)O)ON=O | 69.1 ± 0.7 | 22.5 ± 0.7
BO[C@]12C[C@H]1N=C2C | BO[C@]12C[C@H]1NC2=C | 76.2 ± 0.6 | -2.1 ± 0.6
CC(=O)C(O)(CN)N(C)C | C=C(O)C(O)(CN)N(C)C | 77.9 ± 0.7 | 15.1 ± 0.7